Computed reactions and their energies (gas phase, no zero-point energy; products apart; from a machine-learned potential, ±0.6 kcal/mol)

C#CCC1CNC1=O

| product | reaction energy (kcal/mol) |
|---|---|
| C#CCC=C.N=C=O | 10.6 |
| C#CCC1CN=C1O | 17.1 |
| C=C=C.O=C1C=CN1 | 40.4 |
| C=C=COC1=CCN1 | 44.6 |
| C=C1CC2CN1C2=O | 4.1 |
| C=C1CC2CN=C2O1 | 12.5 |
| C#CCC1CN1C=O | 20.8 |